Computed barriers for different R in [R]C(C)C#N (electronic energies, gas phase; products apart; closed-shell steps only; lowest routes found)

R = propynyl: CC#CC(C)C#N → C=CC#CC.[C-]#[NH+]

| R | barrier (kJ/mol) | reaction energy (kJ/mol) |
|---|---|---|
| propynyl | 391 ± 2 | 173 ± 2 |
| ethyl | 401 ± 2 | 200 ± 2 |
| fluoro | 401 ± 2 | 179 ± 2 |
| 4-pyridyl | 401 ± 3 | 181 ± 3 |
| allyl | 405 ± 2 | 199 ± 2 |
| chloro | 413 ± 1 | 180 ± 2 |
| bromo | 423 ± 1 | 186 ± 2 |
| chloromethyl | 429 ± 2 | 194 ± 2 |
| H | 439 ± 1 | 204 ± 1 |